Computed reactant, transition state and product (gas phase, no zero-point energy; from a machine-learned potential, ±0.03 eV)

C[C@H](O)[C@@H](F)N(S)CS → CC(O)C(F)[NH+](S)C[S-] ([1,3] hydrogen shift)

Start (Å)
C -1.261 0.816 -2.170
C -0.420 0.882 -0.915
O 0.936 0.781 -1.303
C -0.847 -0.189 0.087
F -0.973 -1.421 -0.559
N 0.034 -0.316 1.208
S -0.659 -0.561 2.726
C 1.312 -0.979 0.983
S 2.755 0.074 1.316
H -1.041 -0.104 -2.709
H -1.027 1.664 -2.810
H -2.323 0.834 -1.931
H -0.591 1.834 -0.401
H 1.486 1.102 -0.580
H -1.832 0.070 0.471
H -0.996 -1.866 2.638
H 1.383 -1.875 1.595
H 1.399 -1.259 -0.064
H 2.436 0.337 2.590

Saddle point (Å), 1.47 eV above the start
C -1.124 1.123 -1.953
C -0.115 0.850 -0.853
O 1.051 0.354 -1.452
C -0.749 -0.102 0.164
F -1.076 -1.302 -0.423
N 0.081 -0.400 1.346
S -0.851 -1.061 2.668
C 1.406 -1.108 1.070
S 2.507 0.311 1.311
H -1.326 0.209 -2.505
H -0.706 1.857 -2.637
H -2.059 1.511 -1.548
H 0.093 1.774 -0.301
H 1.781 0.500 -0.824
H -1.666 0.345 0.546
H -1.233 -2.177 2.029
H 1.527 -1.885 1.818
H 1.394 -1.525 0.068
H 0.837 0.552 1.647

Product (Å), 1.17 eV from the start
C -1.088 1.177 -1.944
C -0.066 0.842 -0.873
O 1.038 0.261 -1.491
C -0.744 -0.068 0.152
F -1.057 -1.279 -0.392
N 0.054 -0.380 1.387
S -0.959 -1.214 2.595
C 1.463 -1.032 1.145
S 2.626 0.296 1.098
H -1.351 0.278 -2.498
H -0.647 1.889 -2.635
H -1.992 1.612 -1.518
H 0.216 1.752 -0.328
H 1.799 0.369 -0.875
H -1.663 0.395 0.512
H -1.143 -2.283 1.812
H 1.583 -1.702 1.992
H 1.353 -1.598 0.221
H 0.351 0.512 1.813

Bond lengths, start to saddle to product (Å; atoms in order): S9–H19 1.34, 1.72, 2.39; N6–H19 2.85, 1.25, 1.03